Computed reactant, transition state and product (gas phase, electronic energies; machine-learned potential, ±3 kJ/mol)

Cc1ccc(CSC(=O)CBr)cc1 → CC1=CCC2(C=C1)CS/C(=C\Br)O2

Start (Å)
C 3.93 -0.29 -1.31
C 2.59 0.37 -1.55
O 2.38 1.46 -1.06
S 1.40 -0.55 -2.46
C -0.05 0.51 -2.15
Br 4.44 -1.59 -2.65
C -0.67 0.28 -0.81
C -0.47 1.18 0.23
C -1.04 0.95 1.48
C -1.81 -0.18 1.73
C -2.44 -0.42 3.07
C -2.00 -1.08 0.68
C -1.44 -0.86 -0.57
H 4.70 0.47 -1.28
H 3.88 -0.82 -0.37
H -0.74 0.26 -2.96
H 0.28 1.54 -2.28
H 0.14 2.06 0.07
H -0.87 1.66 2.28
H -3.47 -0.06 3.08
H -1.90 0.10 3.85
H -2.47 -1.48 3.31
H -2.60 -1.97 0.84
H -1.60 -1.57 -1.37

Saddle point (Å), 277 kJ/mol above the start
C 2.79 -0.98 -1.16
C 2.11 0.13 -1.66
O 1.85 1.13 -0.96
S 1.16 -0.05 -3.17
C -0.25 0.83 -2.42
Br 3.22 -2.47 -2.22
C -0.34 0.56 -0.95
C -0.76 1.57 -0.06
C -1.08 1.27 1.23
C -1.05 -0.07 1.74
C -1.43 -0.32 3.17
C -0.67 -1.07 0.90
C -0.23 -0.82 -0.47
H 3.34 -0.89 -0.24
H 0.90 -1.10 -0.54
H -1.13 0.43 -2.93
H -0.19 1.90 -2.60
H -0.81 2.59 -0.42
H -1.39 2.06 1.90
H -2.44 0.05 3.37
H -0.75 0.19 3.85
H -1.41 -1.38 3.40
H -0.64 -2.09 1.26
H -0.61 -1.54 -1.20

Product (Å), 158 kJ/mol from the start
C 3.29 -0.80 -1.28
C 2.08 -0.30 -1.54
O 1.38 0.38 -0.60
S 1.24 -0.42 -3.09
C -0.12 0.58 -2.41
Br 4.30 -1.62 -2.62
C -0.05 0.37 -0.90
C -0.63 1.52 -0.14
C -1.10 1.34 1.10
C -1.10 0.03 1.76
C -1.37 -0.02 3.23
C -0.87 -1.06 1.01
C -0.66 -0.95 -0.47
H 3.75 -0.73 -0.31
H -0.04 -1.77 -0.83
H -1.06 0.24 -2.83
H 0.04 1.62 -2.67
H -0.59 2.51 -0.59
H -1.47 2.19 1.66
H -2.34 0.43 3.46
H -0.62 0.55 3.78
H -1.36 -1.04 3.60
H -0.89 -2.04 1.46
H -1.63 -1.05 -0.97

Changing bonds at start, saddle and product (Å; atoms numbered as listed): C1–H15 1.09, 1.99, 3.49; O3–C7 3.27, 2.27, 1.45; C13–H15 5.33, 1.17, 1.09


C#CC(C)(C)NC(C)O → C#CC(C)(C)N.CC=O (loss of acetaldehyde)

Start (Å)
C -0.44 -1.66 2.24
C -0.34 -1.34 1.08
C -0.24 -0.91 -0.33
C 1.09 -1.40 -0.91
C -1.40 -1.51 -1.12
N -0.34 0.55 -0.45
C 0.65 1.33 0.27
C 0.02 2.63 0.74
O 1.77 1.59 -0.57
H -0.53 -1.95 3.26
H 1.16 -1.10 -1.95
H 1.93 -0.98 -0.37
H 1.14 -2.49 -0.85
H -1.37 -2.60 -1.07
H -1.32 -1.20 -2.16
H -2.35 -1.17 -0.72
H -1.27 0.83 -0.16
H 1.06 0.79 1.12
H -0.44 3.15 -0.09
H 0.79 3.27 1.17
H -0.74 2.43 1.50
H 1.41 1.80 -1.43

Saddle point (Å), 172 kJ/mol above the start
C -1.07 -1.57 2.12
C -0.68 -1.26 1.02
C -0.24 -0.89 -0.33
C 1.17 -1.43 -0.61
C -1.22 -1.45 -1.37
N -0.25 0.58 -0.47
C 0.89 1.47 0.13
C 0.30 2.58 0.97
O 1.43 1.84 -1.06
H -1.41 -1.84 3.09
H 1.54 -1.01 -1.54
H 1.86 -1.16 0.19
H 1.12 -2.51 -0.68
H -1.28 -2.53 -1.28
H -0.88 -1.19 -2.37
H -2.22 -1.03 -1.21
H -1.17 0.95 -0.27
H 1.51 0.82 0.76
H -0.43 3.14 0.38
H 1.10 3.26 1.24
H -0.17 2.21 1.88
H 0.31 1.06 -1.39

Product (Å), 40 kJ/mol from the start
C -1.80 -2.19 1.94
C -1.27 -1.68 0.98
C -0.64 -1.08 -0.20
C 0.86 -1.38 -0.20
C -1.29 -1.66 -1.46
N -0.80 0.38 -0.11
C 1.82 2.05 -0.11
C 1.21 3.16 0.68
O 1.73 1.93 -1.31
H -2.26 -2.64 2.79
H 1.33 -0.87 -1.03
H 1.30 -1.04 0.73
H 1.03 -2.45 -0.30
H -1.16 -2.74 -1.50
H -0.82 -1.22 -2.34
H -2.35 -1.44 -1.48
H -1.79 0.60 -0.06
H 2.37 1.29 0.48
H 0.79 3.91 0.01
H 1.96 3.61 1.33
H 0.43 2.74 1.30
H -0.45 0.80 -0.96

Changing bonds at start, saddle and product (Å; atoms numbered as listed): N6–C7 1.45, 1.56, 3.11; O9–H22 0.96, 1.40, 2.48; N6–H22 2.36, 1.18, 1.01